Loss of hydrogen fluoride: 15 computed examples (electronic energies, gas phase; products apart; closed-shell steps only; from a machine-learned potential, ±3 kJ/mol)

reaction energy, barrier in kJ/mol
C[C@H](S)C[C@@](O)(F)N(C)C | CC(S)/C=C(\O)N(C)C.F | +73 | 122
C=C1COC(=C)C1(N)F | C=C1COC(=C)C1=N.F | +41 | 167
N#CC1(F)NCCC1=S | F.N#CC1=NCCC1=S | +14 | 182
C=C1BC[C@H]([C@@H](C)O)[C@]1(C)F | C=C1BC[C@H]([C@@H](C)O)C1=C.F | +59 | 217
CNOC(C)(F)CN | C=C(CN)ONC.F | +96 | 222
CP[C@H](CF)[C@@H](C)CP | C=C(PC)C(C)CP.F | +42 | 254
CC#CC(F)(OC)C1=CC1 | CC#CC(OC)=C1C=C1.F | +80 | 258
C=C(C)C(C)(F)F | C=C(C)C(=C)F.F | +82 | 262
CCOCC(=O)F | CCOC=C=O.F | +167 | 275
C[C@H](F)[C@H](N)ON | C=CC(N)ON.F | +70 | 278
C=C[C@](C)(O)[C@@H](Cl)CF | C=CC(C)(O)C(=C)Cl.F | +54 | 289
CCOCC(=O)F | F.O=C1CCOC1 | +41 | 296
CC/C(F)=C(\F)COC | CCC(F)=C=COC.F | +102 | 333
CC1CC=C(F)C=NC1 | CC1CC#CC=NC1.F | +200 | 339
O=C(F)C1CCC1 | F.O=C1[C@@H]2C[C@H]1C2 | +191 | 366